[1,3] shift of a group, calculated reaction energy (gas phase, electronic energies; closed-shell steps only)

(reaction energy; kJ/mol)
C=C(NC)SC#CC>>CC#CCC(=S)NC  -92 ± 2
C=C=C1[C@H](C)N=CO[C@]1(F)Cl>>C=C1OC=NC(C)/C1=C(/F)Cl  -36 ± 3
CC(S)ON=S>>CC(S)SN=O  -34 ± 2
C/C=C(C)\C(=C\C)OC>>C/C=C(/C)C(=O)C(C)C  -98 ± 2
O=C(Cl)CC(=O)CCl>>C=C(CCl)OC(=O)Cl  46 ± 2
O=C=C1C=NC1(F)Cl>>O=C=C1C(Cl)=NC1F  -14 ± 2
CC(C#CCCl)ON>>C=C=C(Cl)C(C)ON  -9 ± 2
O=CCC(=O)CCl>>C=C(CCl)OC=O  12 ± 2
CSC(=O)CC(=O)C(N)=O>>COC(=S)CC(=O)C(N)=O  57 ± 3
C/C=C(/O)OCCCC>>CCCCC(C)C(=O)O  -155 ± 2